Isomers, calculated energies in kcal/mol (electronic energies, gas phase; best shapes found; machine-learned potential, ±0.5 kcal/mol)

C/N=C/N(C)OC  0.0
CN([O-])C=[N+](C)C  0.6
CN(C)[C]N(C)O  22.7